Easiest reactions found, calculated (electronic energies, gas phase; relative to separate molecules; machine-learned potential)

From COC1OC1=S.N#COC1=NS1
- CO[C@@H]1C(=O)S[C@]2(OC#N)SN12: energy change -284 ± 4 kJ/mol   Ea = 9 ± 4 kJ/mol

---

From BC.O=S=O
- CBO[SH]=O: energy change -114 ± 1 kJ/mol   Ea = 6 ± 1 kJ/mol  (addition)
- BOS(C)=O: energy change -103 ± 2 kJ/mol   Ea = 59 ± 1 kJ/mol
- CBOSO: energy change -126 ± 2 kJ/mol   Ea = 111 ± 1 kJ/mol  (addition)
- C[BH-]1[OH+]S1=O: energy change -36 ± 1 kJ/mol   Ea = 167 ± 1 kJ/mol